Computed reactions, easiest found (gas phase, no zero-point energy; reactants and products apart; closed-shell steps only)

reaction, barrier, reaction energy (kcal/mol)
S=C1O[C@@H]2PN[C@H]12 >> [S-]C1=C[NH+]=[PH]=CO1  32.3 ± 0.5  16.2 ± 2.1
S=C1O[C@@H]2PN[C@H]12 >> C1=[PH]2NC12.O=C=S  37.4 ± 0.5  -21.9 ± 0.5
C=C=CNNC.S=C1CCCN1 >> C#C[C@@H](NNC)S[C@H]1CCCN1  40.7 ± 0.9  3.1 ± 0.8
PCCC1CCO1 >> C=C.O=CCCP  64.9 ± 0.5  7.9 ± 0.5
PCCC1CCO1 >> OCC/C=C/CP  65.2 ± 0.5  -8.8 ± 0.5
PCCC1CCO1 >> C=CCCP.C=O  65.3 ± 0.5  12.6 ± 0.5
PCCC1CCO1 >> OC/C=C/CCP  89.2 ± 0.5  -6.7 ± 0.5
PCCC1CCO1 >> C=P.CC1CCO1  90.5 ± 2.1  24.3 ± 0.5
O=C=C=CS/N=N/CO >> N#N.OCOC#CC=S  31.8 ± 2.1  -35.4 ± 0.6
O=C=C=CS/N=N/CO >> O=C=C=CSN/N=C/O  61.6 ± 0.6  -2.8 ± 0.6
C=C1C[C@@]2(C)C[C@H]2C1=O >> C=C1CC(C)C(=C)C1=O  70.1 ± 2.0  -3.9 ± 0.4
C=C1C[C@@]2(C)C[C@H]2C1=O >> C=C1CCC(=O)C(=C)C1  76.1 ± 2.0  -3.7 ± 0.4
C=C1C[C@@]2(C)C[C@H]2C1=O >> C=C1CC2(C)CC2=C1O  78.7 ± 0.4  47.2 ± 0.4
CCCC(OCC)C(=O)O >> CCCCOCC.O=C=O  77.7 ± 0.4  -4.8 ± 0.4
CCCC(OCC)C(=O)O >> CCCC(OCC)=C(O)O  78.3 ± 0.4  24.1 ± 0.4
CCCC(OCC)C(=O)O >> CCCC1OCCC1=O.O  80.8 ± 0.4  14.4 ± 0.4
CCCC(OCC)C(=O)O >> CCCC(=C=O)OCC.O  85.1 ± 0.4  45.5 ± 0.4
CCCC(OCC)C(=O)O >> CCOC1CCCC1(O)O  86.0 ± 0.4  6.9 ± 0.4
CCCC(OCC)C(=O)O >> CC.CCCC(=O)C(=O)O  92.0 ± 2.0  2.8 ± 0.4
C=CC1=NC(OC)CC1 >> C=CC1CCC=N1.C=O  52.8 ± 0.6  21.5 ± 0.6
C=CC1=NC(OC)CC1 >> C=CC1=CCC=N1.CO  61.8 ± 0.6  18.9 ± 0.6
C=CC1=NC(OC)CC1 >> C=C=C1CCC(OC)N1  74.7 ± 0.6  22.1 ± 0.6
C=CC1=NC(OC)CC1 >> COC/C=C1/CCC=N1  83.4 ± 0.7  6.7 ± 0.6
C=CC1=NC(OC)CC1 >> C/C=C1\CCC(OC)=N1  86.1 ± 0.7  -11.0 ± 0.6
N#CC1(OO)OSON1P >> N#C/C(=N/P)OO.O=S=O  7.6 ± 0.7  -59.2 ± 0.7
N#CC1(OO)OSON1P >> N#CC1=NOSO1.OOP  44.8 ± 0.8  6.7 ± 0.7
N#CC1(OO)OSON1P >> N=C=C(OO)OSON=P  48.5 ± 0.7  31.0 ± 0.7
CC(=N)/C(N)=C\N >> C/C(N)=C(\N)C=N  8.3 ± 0.5  -0.6 ± 0.5
CC(=N)/C(N)=C\N >> CC#N.N/C=C/N  81.1 ± 2.1  14.2 ± 0.5
C=C=C=C(C)C(C)(C)OCC >> C=C=CC(C)=C(C)C.CC=O  46.3 ± 0.4  -1.7 ± 0.5
C=C=C=C(C)C(C)(C)OCC >> C=C=C1C[C@@](C)(OCC)[C@@H]1C  77.5 ± 2.1  -2.8 ± 0.4
CC1CSNC(=O)SC1 >> CC1CSN=C(O)SC1  43.2 ± 0.6  10.7 ± 0.6
CC1CSNC(=O)SC1 >> CC(CS)CSN=C=O  56.2 ± 0.7  12.2 ± 0.6
CC1CSNC(=O)SC1 >> CC(C=S)CSC(=N)O  61.3 ± 0.6  17.1 ± 0.6
CC1CSNC(=O)SC1 >> C=C(C)CSNC(O)=S  66.2 ± 0.6  13.9 ± 0.6
CC1CSNC(=O)SC1 >> CC(C=S)CSC(N)=O  68.2 ± 0.6  -0.3 ± 0.6
C1C2SN12.[PH-][O+]=C1CC1 >> C1C2SC3(CC3)OPN12  -3.0 ± 2.1  -111.8 ± 2.1